Addition: 6 computed examples (gas phase, no zero-point energy; relative to the pair in contact; closed-shell steps only; from a machine-learned potential)

reaction energy in kJ/mol
C=CCOOC.[CH2-]C#N | COOC[CH-]CCC#N | -12 ± 3
C#CCCOOC.[O-]O | COOCC/[C-]=C\OO | 23 ± 2
C#CCOOC.[OH-] | [CH-]=C(O)COOC | -24 ± 1
C=[N+]([O-])[O-].Sc1ccc[nH]1 | [O-]N([O-])CC1C=CC(S)=[NH+]1 | 178 ± 3
C=[N+]([O-])[O-].Sc1ccc[nH]1 | [O-]N([O-])CC1(S)C=CC=[NH+]1 | 197 ± 9
CC#[O+].COOC | C=C(O)[O+](C)OC | 91 ± 1